Calculated start, saddle point and product (electronic energies, gas phase; ±0.5 kcal/mol)

CO[C@@H]1C[C@H]1C#N → CO/C=C/CC#N

Start (Å)
C 0.93 1.41 -1.31
O -0.02 1.42 -0.25
C -0.61 0.18 -0.08
C -1.09 -0.14 1.27
C 0.15 -0.84 0.74
C 0.07 -2.23 0.37
N -0.01 -3.34 0.05
H 1.75 0.72 -1.09
H 0.46 1.11 -2.25
H 1.31 2.42 -1.40
H -1.16 -0.20 -0.94
H -0.92 0.59 2.04
H -1.99 -0.73 1.37
H 1.10 -0.52 1.15

Saddle point (Å), 64 kcal/mol above the start
C 0.29 2.54 -1.04
O 0.10 1.67 0.07
C 0.41 0.38 -0.18
C -0.25 -0.62 0.54
C 0.13 -2.05 0.64
C -0.65 -2.92 1.41
N -1.29 -3.63 2.08
H 1.27 2.39 -1.48
H -0.48 2.36 -1.80
H 0.21 3.55 -0.66
H 1.14 0.17 -0.96
H -0.94 -0.27 1.30
H -0.86 -1.24 -0.25
H 0.89 -2.46 -0.00

Product (Å), -7 kcal/mol from the start
C 0.87 2.55 -0.56
O -0.04 1.72 0.14
C 0.04 0.41 -0.18
C -0.79 -0.50 0.33
C -0.67 -1.95 -0.02
C -0.38 -2.78 1.15
N -0.16 -3.43 2.08
H 1.90 2.26 -0.34
H 0.70 2.50 -1.64
H 0.70 3.56 -0.22
H 0.84 0.14 -0.87
H -1.56 -0.19 1.02
H -1.60 -2.32 -0.47
H 0.12 -2.11 -0.75

Changing bonds at start, saddle and product (Å; atoms numbered as listed): C3–C5 1.52, 2.58, 2.47; C4–H13 1.08, 1.18, 2.15; C5–H13 2.23, 1.56, 1.09